Loss of acetaldehyde, calculated barrier and reaction energy (gas phase, electronic energies; products apart; closed-shell steps only)

barrier, reaction energy in kcal/mol
C/C(S)=C(\C)NCC=O>>CC(=N)C(C)=S.CC=O  58.1 ± 2.1  +7.8 ± 0.6
CC(O)/C(=C/N)CN>>CC=O.N/C=C\CN  64.4 ± 0.6  +16.1 ± 0.6
CC(=O)C(=C=O)C(C)O>>CC(=O)C#CO.CC=O  52.6 ± 0.4  +53.0 ± 0.4
CN[C@H](C=N)[C@H](C)O>>CC=O.CN/C=C/N  35.2 ± 0.6  +19.1 ± 0.6
C[C@H](O)O[C@@H](N)C=S>>CC=O.NC(O)C=S  47.1 ± 0.6  +10.4 ± 0.6
C=CO[Si@H](C)[C@@H](C)OC>>C=[SiH]C(C)OC.CC=O  66.7 ± 0.7  +67.5 ± 0.6